Loss of methane, calculated (gas phase, no zero-point energy; products apart; closed-shell steps only; from a machine-learned potential)

(barrier, reaction energy; kJ/mol)
CC1=C(F)CN=NC1C → C.Cc1cnncc1F: 261 ± 3, -44 ± 3
C=CC(C#N)N/C=C\SC → C.C=CC(C#N)/N=C/C=S: 265 ± 3, 70 ± 3
C=C(C)/C(CO)=N/N(C)C → C.C=C(C)C(=C\O)/N=N/C: 303 ± 3, 59 ± 3
CC1(N)NCCCO1 → C.N=C1NCCCO1: 326 ± 2, 23 ± 2
C=NC/C(C)=C(/CO)C(C)P → C.C=NC/C(C)=C(\C=P)CO: 329 ± 9, 57 ± 3
CCC(/C(=N/C)OS)=C(\C)O → C.C=C(O)C(=C)/C(=N/C)OS: 348 ± 3, 120 ± 3
CCC(C)(O)/N=C/C(C)(C)O → C.CCC(=O)/N=C/C(C)(C)O: 358 ± 3, 26 ± 3
CC1(O)CC=NC1 → C.O=C1CC=NC1: 370 ± 2, 41 ± 2
CC1(O)C=CC(=S)O1 → C.O=C1C=CC(=S)O1: 373 ± 2, 19 ± 2
CC[C@](C)(Br)[C@@](C)(O)F → C.CCC(C)(Br)C(=O)F: 375 ± 3, 31 ± 3
CCC(O)O[Si](C)(C)C → C.C=[Si](C)OC(O)CC: 382 ± 3, 230 ± 3
CC1=CO/C1=C(\C)O → C.CC1=COC1=C=O: 390 ± 1, 117 ± 1
C=CCN/C=C/P(C)C → C.C=CC/N=C\C=P/C: 430 ± 3, 105 ± 3
CCC(C)(O)/N=C/C(C)(C)O → C.C/C=C(O)/N=C/C(C)(C)O: 468 ± 4, 81 ± 3